Calculated reactions, lowest barriers found (gas phase, no zero-point energy; reactants and products apart)

Start: C#C[C@@H](O)C(=C=C)[C@H](C)N

| product | reaction energy (kcal/mol) | barrier (kcal/mol) |
|---|---|---|
| C#CC(O)C#CC.CC=N | 20 ± 1 | 51 ± 1 |
| C#C[C@@]1([C@H](C)N)C(=C)[C@H]1O | 5 ± 1 | 51 ± 1 |

Start: CB1NC(C)=NC1C

| product | reaction energy (kcal/mol) | barrier (kcal/mol) |
|---|---|---|
| CC1=[N+]=C[B-](C)(C)N1 | 20 ± 1 | 32 ± 1 |
| C[BH-]1CC=[N+]=C(C)N1 | 29 ± 1 | 47 ± 1 |
| C[b-]1[nH]c(C)[nH+]c1C | 10 ± 1 | 51 ± 1 |
| C=C1NB(C)C(C)N1 | 8 ± 1 | 69 ± 1 |
| CB=N/C(C)=N\CC | 25 ± 1 | 86 ± 1 |
| CB=NC(C)/N=C/C | 31 ± 1 | 89 ± 1 |
| CB1N=C(C)NC1C | 11 ± 1 | 94 ± 1 |

Start: NC(O)C1(N)CC1

| product | reaction energy (kcal/mol) | barrier (kcal/mol) |
|---|---|---|
| N.NC1(C=O)CC1 | 8 ± 1 | 40 ± 1 |
| N=CC1(N)CC1.O | 11 ± 1 | 52 ± 1 |
| CC/C(N)=C(/N)O | -10 ± 1 | 70 ± 2 |
| NC(=O)C1(N)CC1.[H][H] | 5 ± 1 | 77 ± 1 |
| CCC(=N)C(N)O | -12 ± 1 | 88 ± 1 |

Start: C1CC12OSS2.C=CBC(=C)N1C2N=S21

| product | reaction energy (kcal/mol) | barrier (kcal/mol) |
|---|---|---|
| C=C[BH-](S[S+]1CCC1=O)C(=C)N1C2N=S21 | -54 ± 1 | 26 ± 2 |